Calculated barriers (gas phase, no zero-point energy; machine-learned potential, ±0.02 eV)

product, barrier (eV)

**O=C([O-])CCOc1ccccc1**
C=C.O=C=O.[O-]c1ccccc1	1.53
[O-]/C(O)=C\COc1ccccc1	2.40  ([1,3] hydrogen shift)